Calculated relative energies of isomers, kcal/mol (gas phase, no zero-point energy; best shapes found; ±0.5 kcal/mol)

C=C/C=C/NCCC#N  0
C=CC/C=N/CCC#N  1
C=CC/C=N/CC=C=N  30
C=C=NC(CC=C)N=C  34

CC1=CC(C)C(C)=C1C  0
CC1=CC=C(C)C1(C)C  1
CC1=C(C)C(C)(C)C=C1  2
CC1=C[C@H]2C[C@@]2(C)[C@@H]1C  13
CC1(C)CC=C2CC21C  53

CC(=O)C(C)=C=N  0
CC(=O)C1=C(N)C1  27
C/C(O)=C1\CC1=N  33
CC(=O)[C@]12C[C@H]1N2  36
C=C(O)C1=C(N)C1  39
C/C(O)=C1C=C/1N  48

CC[C@](C)(C#N)[C@H](C)C(=O)Cl  0
CC/C(C)=C/N=C(/Cl)C(C)=O  25
C=CC(O)(Cl)N=C=C(C)CC  48
CCC(C)=C=N[C@]1(Cl)O[C@H]1C  56

C[C@H]1CCN[C@H]1Cl  0
CC1(Cl)CCNC1  3
C[C@H]1CNC[C@H]1Cl  6
ClCC1CCNC1  8
C=NCC(C)(C)Cl  14
C=NCCC(C)Cl  17

CS(=O)(=O)C/N=C/N  0
CS(=O)(=O)CNC=N  0
C=[N+](CN)S(=C)(=O)[O-]  47
CS(=O)(O)=C/N=C/N  48
CS1(=O)(O)CN=C1N  60